Calculated reactions (gas phase, no zero-point energy; ±2 kJ/mol)

reaction, barrier (kJ/mol)
[BH3-][S+]=C=NCC(N)=O >> BS/C=N/CC(N)=O  62
[BH3-][S+]=C=NCC(N)=O >> [BH3-][S+]=C=NCC(=N)O  205
[BH3-][S+]=C=NCC(N)=O >> N=C=O.[BH3-]/[S+]=C/N=C  305
[BH3-][S+]=C=NCC(N)=O >> [BH3-][S+]=C=N/C=C(\[NH3+])[O-]  306
[BH3-][S+]=C=NCC(N)=O >> [BH3-][SH+]C1=NC1C(N)=O  369